[1,3] hydrogen shift, calculated reaction energy (electronic energies, gas phase; closed-shell steps only; from a machine-learned potential)

reaction energy in kcal/mol
CN(C#CBr)NC=O → CN(C#CBr)/N=C/O: 6.2 ± 0.6
CS(=O)(=O)CC(=O)C=S(C)(=O)[O-] → CS(=O)(=O)CC(O)=C=S(C)(=O)[O-]: 33.0 ± 0.9
CN(N)C(O)(OCO)C(=N)O → CN(N)C(O)(OCO)C(N)=O: -17.3 ± 0.8
C=C(S)O/C(=C/C)OC → C/C=C(\OC)OC(C)=S: -12.9 ± 0.6
C=C=C=C(N)N=C=C → C=C=CC(=N)N=C=C: -13.7 ± 0.6
C[C@]1(F)C[C@H]1CN → CC1(F)C[C-]1C[NH3+]: 67.7 ± 0.5
C=CNC(C)(NC)OC(=C)C → C=C[N-]C(C)([NH2+]C)OC(=C)C: 46.2 ± 0.8
CCCC1=C=C([O-])N[N+]#C1 → CC/C=C1\C#[N+]NC([O-])=C1: -7.9 ± 2.2
C=NNC(=O)C(=N)Cl → C=N/N=C(/O)C(=N)Cl: 13.0 ± 0.6
C=C(F)C1(C)SSCN=C1C → C=C(F)C1(C)SSCNC1=C: 7.1 ± 0.8
C=C(F)CC#CCC → CCC#C/C=C(\C)F: -5.2 ± 0.6
CB/C=C(\C)C(=O)CC → CB/C=C(C)/C(O)=C/C: 8.4 ± 0.6